Isomers by computed energy, kJ/mol (gas phase, no zero-point energy; best shapes found; machine-learned potential)

isomer,energy
CC(=N)C[SiH2]Cl,0
CC([SiH3])C(=N)Cl,154 ± 2
CC(=N)C([SiH3])Cl,171 ± 2
C=C(N)C([SiH3])Cl,184 ± 2

---

isomer,energy
CC=C=C/N=C/Cl,0
CC#C/C=N\CCl,2 ± 2
C=NC=C=C(C)Cl,15 ± 2

---

isomer,energy
CC(=O)/C=N\CC(N)=O,0
C=N/C=C(/C)OC(N)=O,20 ± 3
CC(=O)[C@H]1N=C[C@H](N)O1,39 ± 3
CC(=O)/C=N\CC(=N)O,50 ± 3

---

isomer,energy
C=CC1=C(CC)C(=C)CN1,0
C=CC1=C(C)CN/C1=C/C,12 ± 3
C=C1CNC(=C/C)/C1=C/C,31 ± 3

---

isomer,energy
C=CCC(N=C)S(C)(=O)=O,0
C=CCC/N=C/S(C)(=O)=O,11 ± 3
C=CC/C=N/C=S(C)(=O)O,167 ± 3
C=CCC/N=C/S(=C)(=O)O,193 ± 3
C=CC1CN1C=S(C)(=O)O,266 ± 3

---

isomer,energy
C[C@H]1NC[C@H]([SiH3])C1=N,0
N[C@]12C[C@H]1NCC[SiH2]2,50 ± 2
N[C@]12C[C@H]1NC[C@@H]2[SiH3],75 ± 2
C=N[C@@H]1C[C@]1(N)C[SiH3],108 ± 2

---

isomer,energy
N=CC1CS1,0
SC1C=NC1,58 ± 1
S=C1CNC1,65 ± 1
C1N[C@H]2S[C@@H]12,69 ± 1
SC1=CCN1,77 ± 1
SC1=CNC1,83 ± 1
SC1C=CN1,87 ± 2

---

isomer,energy
CC1CN=CC12CC2,0
C1=NC(C2CC2)CC1,2 ± 2
C=C/C=N/C=C/CC,28 ± 2
C=C/C=N\C=C\CC,44 ± 2
C=CC/N=C\C1CC1,96 ± 2
C=C[CH-]/[NH+]=C\C1CC1,184 ± 2

---

isomer,energy
CCC1CNCN1,0
C=NCC(N)CC,30 ± 2
C=[NH+][CH-]C(N)CC,154 ± 2

---

isomer,energy
C[C@@H]1N(C)[SiH2][C@@]1(C)C(Cl)=C=N,0
C=N[C@@H](C)[C@@](C)([SiH3])C(Cl)=C=N,79 ± 3
CN1C[C@H]1[C@@](C)([SiH3])C(Cl)=C=N,133 ± 3
CN1C[C@H]1[C@@](C)([SiH3])[C@@]1(Cl)C=N1,183 ± 3
CN1C[C@H]1[C@@](C)([SiH2-])[C@H](Cl)C#[NH+],333 ± 9